Lowest calculated barriers found (gas phase, electronic energies; products apart; ±0.6 kcal/mol)

reaction, barrier, reaction energy (kcal/mol)
CC/C(=C/O)C(C)(C)F>>CCC(C=O)=C(C)C.F,27,6
CC/C(=C/O)C(C)(C)F>>C.CC/C(C=O)=C(/C)F,67,13
CC/C(=C/O)C(C)(C)F>>CCC(C=O)C(C)(C)F,68,-5